Lowest calculated barriers found (gas phase, electronic energies; relative to separate molecules; machine-learned potential, ±4 kJ/mol)

reaction, barrier, reaction energy (kJ/mol)
O=C1CC=CC1.OC1NC1(O)O -> O=C1CC[C@@H](O[C@@]2(O)N[C@@H]2O)C1 | 213 | -64
O=C1CC=CC1.OC1NC1(O)O -> O=C1CC[C@@H](O[C@H]2NC2(O)O)C1 | 223 | -58
O=C1CC=CC1.OC1NC1(O)O -> O=C1CC[C@@H](O[C@@]2(O)N[C@H]2O)C1 | 223 | -65